Hydrogen transfer between molecules, calculated barrier and reaction energy (gas phase, electronic energies; relative to the pair in contact; products in contact)

barrier, reaction energy in eV
Nc1ccc(/C=C/CCl)cc1.[NH4+] | N.[NH3+]c1ccc(/C=C/CCl)cc1 | 0.02 ± 0.04 | -0.09 ± 0.04
CS/C=C/CCl.C[O-] | CO.CS/[C-]=C/CCl | 0.09 ± 0.02 | -0.02 ± 0.02
ClC/C=C/C1CCC1.[OH-] | Cl[CH-]/C=C/C1CCC1.O | 0.17 ± 0.03 | -0.19 ± 0.03
C=C/C=C\CCl.C[O-] | C=C[CH-]/C=C/Cl.CO | 0.18 ± 0.02 | -0.18 ± 0.03
CC(C)/C=C/CCl.C[O-] | CC(C)/[C-]=C/CCl.CO | 0.19 ± 0.03 | 0.16 ± 0.03
FC(F)(F)/C=C/CCl.[OH-] | FC(F)(F)/C=C/[CH-]Cl.O | 0.24 ± 0.03 | -0.50 ± 0.03
ClC/C=C/CCl.[OH-] | ClC/[C-]=C/CCl.O | 0.26 ± 0.02 | 0.10 ± 0.02
C=CCCl.[OH-] | O.[CH-]=CCCl | 0.35 ± 0.02 | 0.28 ± 0.02
ClC/C=C\c1ccc(Cl)cc1.[OH-] | ClC/C=[C-]\c1ccc(Cl)cc1.O | 0.36 ± 0.04 | 0.15 ± 0.04
CO/C=C/CCl.[OH-] | CO/C=C/[CH-]Cl.O | 0.48 ± 0.02 | 0.43 ± 0.02
O=C/C=C/CCl.[BH4-] | B.[O-]/C=C\CCCl | 0.48 ± 0.02 | 0.34 ± 0.02
C=C[O-].COC(=O)/C=C/CCl | C=CO.COC(=O)/C=[C-]/CCl | 0.58 ± 0.04 | 0.55 ± 0.03
CS(=O)(=O)/C=C/CCl.[C-]#N | C#N.CS(=O)([O-])=C/C=C/Cl | 0.70 ± 0.03 | 0.32 ± 0.03
ClC/C=C/C1CC1.[CH2-]C#N | CC#N.ClC/C=[C-]/C1CC1 | 0.92 ± 0.03 | 0.73 ± 0.03
CC/C=C/CCl.[CH2-]C#N | CC#N.CC/[C-]=C/CCl | 0.93 ± 0.03 | 0.70 ± 0.03